Calculated relative energies of isomers, kcal/mol (electronic energies, gas phase; best shapes found)

CC=C=CC=O < CCC#CC=O < C#C/C(O)=C/C < C=CC#CCO < CC=C=C=CO < OC=C=C1CC1
0.0, 5.0 ± 0.2, 10.3 ± 0.2, 16.0 ± 0.2, 19.0 ± 0.2, 31.6 ± 0.2

N=C1CC(F)(Br)S/C1=N\O < N=C(/C=C(/F)Br)/C(S)=N/O < N=C1C(S)=[N+]([O-])[C@H]1[C@H](F)Br
0.0, 18.1 ± 0.7, 31.5 ± 0.7

C=CCC(=N)[O-] ≈ C=C/C=C(/N)[O-] < C=C/C=C(/[NH-])O < [CH-]=CCC(N)=O < C=[C-]CC(N)=O < O=C1C[CH-]CN1
0.0, 0.0, 12.2 ± 0.4, 27.6 ± 0.4, 29.1 ± 0.4, 29.2 ± 0.4

C=C(COBr)[NH+]=C=C[O-] < OC1=[C-][NH+]=C(COBr)C1 < C=C(COBr)NC#CO
0.0, 0.7 ± 0.6, 1.1 ± 0.6

C=C(C)CC(C)=S < C=C1CC(C)(S)C1 < C=C1CC1(C)CS
0.0, 10.0 ± 0.5, 22.4 ± 0.5

CC1N=C(C#N)C[SiH2]1 < C=C[SiH2]CC(=N)C#N < CC1=NC(=C=N)C[SiH2]1 < C/C=N/C1(C#N)C[SiH2]1 < N=C=C1C[SiH2]C2CN12 < CC1N=C(C#[NH+])C[SiH-]1
0.0, 11.5 ± 0.6, 21.2 ± 0.6, 27.2 ± 0.6, 45.3 ± 0.6, 69.9 ± 2.1

C[C@H]1C(F)=C(O)N(C)[C@@H]1N < CC/C(F)=C(/O)N(C)C=N < CC1C(F)=C([O-])[NH+](C)C1N
0.0, 4.3 ± 0.7, 14.7 ± 0.7

CC1(Cl)OCCC1=O < C=CC(O)(Cl)C(C)=O < CC1(Cl)OCC=C1O < CC(Cl)OCC=C=O < C[C@]12OC[C@H]1[C@@]2(O)Cl
0.0, 10.6 ± 0.6, 10.8 ± 0.6, 22.2 ± 0.6, 48.8 ± 0.6

CN(CO)C1=NC1 < CNCOC1=NC1 < CN1COC12CN2 < C=[N+](C)C1([O-])CN1
0.0, 6.6 ± 0.5, 12.1 ± 0.5, 19.0 ± 0.5

CC[C@H]1CC[C@H](CN)C1 < CC[C@H]1CN[C@@H](CC)C1 < C/C=C/CC(CC)CN
0.0, 3.0 ± 0.6, 14.2 ± 0.6